Isomers by computed energy, kJ/mol (gas phase, no zero-point energy; best shapes found; machine-learned potential)

C/N=C/N=O  0
CN1C=NO1  90 ± 8
CN1[C-]=[NH+]O1  221 ± 8

CC1(C#N)NC(F)[N+]2(C)O[BH-]12  0
CN1OB[C@@](C)(C#N)N[C@@H]1F  2 ± 3
CC1=[NH+]C(F)N(C)O[BH-]1C#N  14 ± 3

C[C@@]1(O)CCS[C@]1(F)Cl  0
CCSC(F)(Cl)C(C)=O  53 ± 3
C=C(O)C(F)(Cl)SCC  91 ± 3
CCS[C@@]1(O)C[C@]1(F)Cl  151 ± 3

CC/C=C/C(C)=C=N  0
C/C=C/CC(C)=C=N  15 ± 2
C=C=C(N)/C=C/CC  43 ± 2
C/C=C/C1C(C)=C1N  103 ± 2

C=C1N=CN[C@@H](O)[C@@]1(C)Br  0
C/C(Br)=C(C)\N=C/NC=O  30 ± 3
C=C(/N=C\N)C(C)(Br)C=O  49 ± 3
C=C(NC=N)C(C)(Br)C=O  63 ± 3

O=C/C=C\CN=C=S  0
S=C1OC2C=CCN12  20 ± 2
S=C1OC=CC2CN12  91 ± 2

BN1[C@H]([SiH3])C(=O)[C@H]2O[C@]21F  0
BN(F)[C@@]12O[C@@H]1C(=O)[C@H]2[SiH3]  278 ± 3
BN(F)/C(=C\[SiH3])OC=C=O  283 ± 3
BN(F)[C@]12C=C(O[SiH3])[C@H]1O2  300 ± 3

COC/C(=[NH+]\O)OC  0
CO/C(C[OH+]C)=N/O  58 ± 2
COC/C(=N\O)[OH+]C  103 ± 2

O[C@H]1NC[C@@](O)(F)[C@H]1Cl  0
NC[C@@](O)(F)[C@@H](Cl)C=O  11 ± 3
NC[C@]1(F)O[C@@H](O)[C@@H]1Cl  63 ± 3

B/C(C)=C(/C)C=O  0
BCOC=C=CC  137 ± 2
BC(C)=C=COC  140 ± 2
CO/C=C1\BC1C  143 ± 2